[1,3] hydrogen shift, calculated (gas phase, no zero-point energy; closed-shell steps only; from a machine-learned potential, ±0.6 kcal/mol)

barrier, reaction energy in kcal/mol
CC1COCN=C1N → CC1COCNC1=N: 48, 4
CC(=O)OC(=O)CP(C)C → C=C(O)OC(=O)CP(C)C: 78, 18
CC(=O)CCC(=O)OC(=O)CCCO → C/C(O)=C/CC(=O)OC(=O)CCCO: 74, 10
NC/C(=C\Cl)C(S)(Cl)NO → NC/C(=C\Cl)C([S-])(Cl)[NH2+]O: 35, 11
C=C[CH+]CC(C)=O → C=C/C=C/C(C)=[OH+]: 32, -25
CC(=O)CCC(=O)OC(C)=O → CC(=O)OC(=O)C/C=C(/C)O: 73, 11
COC(=O)CC(=O)OC(=O)CC(F)(F)F → COC(=O)/C=C(/O)OC(=O)CC(F)(F)F: 70, 14
C=C(NC(C)S)[SiH2]C → C[SiH2]/C(C)=N\C(C)S: 64, 1
CC(=O)OC(=O)Cc1ccc(F)cc1 → CC(=O)O/C(O)=C\c1ccc(F)cc1: 72, 15
CCOC(C)(F)/C(F)=C(/C)N → CCO[C@](C)(F)[C@H](F)C(C)=N: 65, -2
C=C(S)C(C)(Cl)Br → CC(=S)C(C)(Cl)Br: 57, -4
C#CC/C=N/C=C/CO → C#C/C=C\N/C=C/CO: 65, -5
CC(=O)OC(=O)C[N+](=O)[O-] → CC(=O)OC(=O)/C=[N+](/[O-])O: 59, 6
C=C(N)C(C=O)(CC)CO → CCC(C=O)(CO)C(C)=N: 67, -4
CC1(C)COC=C1N → CC1(C)COCC1=N: 73, -3
CC(=O)CCC(=O)OC(=O)CS → C=C(O)CCC(=O)OC(=O)CS: 71, 13
CC(=O)OC(=O)CC1CC1 → CC(=O)O/C(O)=C/C1CC1: 79, 15
[BH3-]OC(=[OH+])CCOC → BOC(O)CCOC: 20, -17
NC(=O)CC(=O)OC(=O)CC(F)(F)F → NC(=O)CC(=O)O/C(O)=C\C(F)(F)F: 72, 17
CC(=O)OCC(=O)OC(C)=O → CC(=O)O/C=C(/O)OC(C)=O: 76, 19
S=C=CCCl → S=C/C=C/Cl: 62, -5
COC(=O)CC(=O)OC(=O)CCCO → CO/C(O)=C/C(=O)OC(=O)CCCO: 64, 8
C#CCCC(=O)OC(=O)CC(N)=O → C#CCCC(=O)OC(=O)CC(=N)O: 48, 14
CC(C)/C(F)=C(\O)Cl → CC(C)C(F)C(=O)Cl: 60, -20
C=CCC(=O)OC(C)=O → C=CCC(=O)OC(=C)O: 75, 19